Isomers by computed energy, kcal/mol (gas phase, electronic energies; best shapes found)

Fc1cc[nH]c1F  0.0
FC1=CCN=C1F  1.2 ± 0.5
FC1=CC=NC1F  9.7 ± 0.5

---

NCC1(N)CCCCC1  0.0
C=CC(N)(CN)CCC  23.8 ± 0.6
NCC1([NH3+])[CH-]CCCC1  75.8 ± 0.6

---

C=C(CN)O[Si](C)(C)C  0.0
C[Si](C)(C)CC(=O)CN  10.1 ± 0.6
C[Si](C)(C)/C=C(\O)CN  19.2 ± 0.6
C[Si](C)(C)C/C(O)=C\N  23.6 ± 0.6

---

CO[C@@H]1C=N[C@H](N)C1  0.0
CO/C=C/C/C=N/N  31.5 ± 0.6
C=CN(N)/C=C/OC  44.6 ± 0.6

---

NCC(O)C/C=C/Cl  0.0
NC/C=C/C(O)CCl  2.4 ± 0.6
NC[C@@H]1C[C@H](CCl)O1  6.5 ± 0.6
[NH3+]C[C-]1CC(CCl)O1  78.6 ± 0.6

---

COCC(=O)CS  0.0
COC/C(O)=C/S  5.5 ± 0.5
COCC1(O)CS1  7.0 ± 0.5
COC/C(O)=C\S  8.2 ± 0.5
CO/C=C(/O)CS  9.0 ± 0.5

---

C/C=C\CC(C)=O  0.0
C=C/C(=C\C)OC  20.7 ± 0.3
CO[C@@]12C[C@@H]1[C@@H]2C  53.7 ± 0.3
C/C=C\C[C]OC  67.0 ± 0.3

---

CCNC1SC1=O  0.0
CCNC(S)=C=O  9.3 ± 0.5
C=[NH+]/C(S)=C(\C)[O-]  13.3 ± 0.5
C/C=[NH+]\C(S)=C\[O-]  17.9 ± 0.5
CC[NH+]=C=C([O-])S  21.6 ± 0.5
CC[NH2+]C([S-])=C=O  32.6 ± 0.5

---

C=CC(F)(OC=O)C(=C)O  0.0
C=CC1(F)OCOCC1=O  5.0 ± 0.7
C=CC1(F)OCOC=C1O  10.1 ± 0.7
O=C1COCOC/C=C\1F  11.7 ± 0.7

---

C1=CC2COCCC2=C[CH+]1  0.0
COC[CH+]c1ccccc1  9.2 ± 0.4
C=[O+]CCc1ccccc1  11.5 ± 0.4